Computed activation energies (electronic energies, gas phase; relative to separate molecules; closed-shell steps only; ±0.03 eV)

{"reactant": "CC(C)=C=S.CN(C)CSO", "reactions_ev": [{"product": "CC(=C=S)CSCN(C)C.O", "barrier": 2.89}]}